Loss of ethylene, calculated (gas phase, electronic energies; closed-shell steps only; machine-learned potential, ±0.03 eV)

barrier in eV
c1ccc(C[CH+]C2CC2)cc1>>C=C.C=C1CC12C=C[CH+]C=C2  2.94
C=CC/C=C/SCC>>C=C.C=CCCC=S  2.13
CCC1SC(Br)=C1C>>C=C.CC1=CSC1Br  2.84
CCS/C(=C/Cl)C1CO1>>C=C.S=C(CCl)C1CO1  2.10
CCOCC[C@](C)(N)[C@@H](C)F>>C=C.C[C@@H](F)[C@@](C)(N)CCO  3.16
C=CCCC(Cl)OCC>>C=C.C=CCCC(O)Cl  2.99